Calculated reaction energies (electronic energies, gas phase; machine-learned potential, ±0.7 kcal/mol)

Start: FC(F)(F)c1ccn[nH]1

| product | reaction energy (kcal/mol) | kind |
|---|---|---|
| FC(F)(F)c1cc[nH]n1 | -1.4 | [1,5] hydrogen shift |
| FC(F)(F)C1C=CN=N1 | +27.5 | [1,5] hydrogen shift |
| FC(F)(F)c1c[c-][nH+][nH]1 | +51.2 | [1,2] hydrogen shift |
| N=C=CC(=N)C(F)(F)F | +24.7 |  |


Start: C#Cc1cc(C(C)(C)C)n[nH]1

| product | reaction energy (kcal/mol) | kind |
|---|---|---|
| C#Cc1cc(C(C)(C)C)[nH]n1 | +0.9 | [1,5] hydrogen shift |
| C#CC1C=C(C(C)(C)C)N=N1 | +31.4 | [1,5] hydrogen shift |
| C#Cc1c[c-][n+](C(C)(C)C)[nH]1 | +51.7 | [1,2] shift of a group |